Isomers, calculated energies in kcal/mol (gas phase, no zero-point energy; best shapes found; from a machine-learned potential, ±0.6 kcal/mol)

O/C=C1\CCCC1S < C[C@@H]1C[C@@]1(C=S)CO < C=CC/C(=C/S)CO < OC[C@@H]1C[C@H]1CC=S < OC[C@]12C[C@H]1C[C@@H]2S
0.0, 19.7, 21.9, 26.4, 30.8

N=NC1NC(=S)S1 < N/N=C/N=C1SS1 < NN1SC1N=C=S < [NH2+]=NC1N=C([S-])S1
0.0, 7.7, 11.1, 40.2

C/C(=C/[SiH3])C1=CCCN1 < C/C(C#CCCN)=C/[SiH3] < CC1=C=C(CCN)[SiH2]C1 < CC(=C=CCCN)C=[SiH2]
0.0, 24.9, 38.3, 45.9

C=C1OC=CC1=S < C1=CC2=C(CS2)O1 < C1=C2OCC=C2S1
0.0, 20.5, 34.8